Isomers by computed energy, kcal/mol (gas phase, no zero-point energy; best shapes found; ±0.6 kcal/mol)

OCC1CNC=N1  0.0
C1N[C@@H]2N[C@H]1CO2  8.2
C1NCN2OCC12  53.6

---

CC[SiH]1CCC(=O)O1  0.0
CC1OC(=O)CC[SiH2]1  43.8
C=C[SiH2]CCC(=O)O  45.9
CC(=O)[SiH2]CCC=O  59.0
CC1OC(O)=CC[SiH2]1  62.5